Addition, calculated (gas phase, electronic energies; relative to separate molecules; closed-shell steps only; ±3 kJ/mol)

(reaction energy; kJ/mol)
CNCNC=O.NCPO → CNCNCOP(O)CN: -83
Fc1ccco1.P → FC1(P)CC=CO1: -58
Br.NC(=O)c1ccco1 → NC(=O)[C@@H]1OC=C[C@H]1Br: -7
O=Cc1ccco1.S → O=CC1=CCC(S)O1: -4
C=P.[SiH3]c1ccco1 → C=PC1([SiH3])C=CCO1: -7
C=P.Nc1ccc(C=O)cc1 → CPC1C=C(C=O)C=CC1=N: -15